Computed reactions and their energies (electronic energies, gas phase; products apart; closed-shell steps only; machine-learned potential)

{"reactant": "c1ccc(OC2=NCCO2)cc1", "reactions_kj_mol": [{"product": "C/C=N\\C(=O)Oc1ccccc1", "reaction_energy": -36, "error": 4}]}

---

{"reactant": "C#C/C=[O+]\\C", "reactions_kj_mol": [{"product": "C=C=C[O+]=C", "reaction_energy": 40, "error": 1, "type": "[1,5] hydrogen shift"}]}

---

{"reactant": "NOC1(S)CO1", "reactions_kj_mol": [{"product": "NOC(=S)CO", "reaction_energy": -103, "error": 2}, {"product": "NOC(=O)CS", "reaction_energy": -166, "error": 2}, {"product": "COC(=S)ON", "reaction_energy": -105, "error": 2}]}

---

{"reactant": "CC1NSCO1", "reactions_kj_mol": [{"product": "C/C=[NH+]/[S-].C=O", "reaction_energy": 138, "error": 2, "type": "retro-[3+2] cycloaddition"}]}